Calculated reaction energies (gas phase, no zero-point energy; reactants and products apart; closed-shell steps only; machine-learned potential, ±0.6 kcal/mol)

Reactant: C=C(N)/C(F)=C(/C)CC
Product: C/C=C(C)/C(F)=C(\C)N
Reaction energy: -2.3 kcal/mol

Reactant: C=C(N)/C(F)=C(/C)CC
Product: C/C=C(C)\C(F)=C(/C)N
Reaction energy: -3.5 kcal/mol

Reactant: C=C(N)/C(F)=C(/C)CC
Product: CCC1(C)CC(N)=C1F
Reaction energy: 6.5 kcal/mol

Reactant: C=C(N)/C(F)=C(/C)CC
Product: C=C(CC)/C(F)=C(/C)N
Reaction energy: 1.6 kcal/mol

Reactant: C=C(N)/C(F)=C(/C)CC
Product: CC1=C(F)C(C)(N)CC1
Reaction energy: -15.2 kcal/mol

Reactant: C[SiH2]CC1(O)BS1
Product: C[SiH2]CC(=[OH+])B[S-]
Reaction energy: -4.4 kcal/mol

Reactant: C[SiH2]CC1(O)BS1
Product: C[SiH]1CC(=[OH+])[BH2-]S1
Reaction energy: -23.8 kcal/mol

Reactant: C[SiH2]CC1(O)BS1
Product: C[SiH2]CC(O)B=S
Reaction energy: -17.5 kcal/mol

Reactant: C[SiH2]CC1(O)BS1
Product: C[SiH2]CC(=S)BO
Reaction energy: -31.4 kcal/mol

Reactant: C[SiH2]CC1(O)BS1
Product: C[Si@H]1BS[C@H](O)C1
Reaction energy: -18.9 kcal/mol

Reactant: C[SiH2]CC1(O)BS1
Product: C[SiH2]CBC(O)=S
Reaction energy: -4.6 kcal/mol

Reactant: C=C1C(=C)N(C)C1NC
Product: C=C(/C=N/C)C(=C)NC
Reaction energy: -14.2 kcal/mol

Reactant: C=C1C(=C)N(C)C1NC
Product: C=C1N(C)[C@H]2N(C)[C@@]12C
Reaction energy: 18.8 kcal/mol

Reactant: CC1=CBCSN1C(N)=O
Product: CC1=CBCSN1C(=N)O
Reaction energy: 17.6 kcal/mol

Reactant: CC1=CBCSN1C(N)=O
Product: CC1=NSCBC1.N=C=O
Reaction energy: 19.6 kcal/mol

Reactant: C=C(F)C#CF.O=C1OC1(F)Cl
Product: C=C(F)C1=C(F)OC(=O)C1(F)Cl
Reaction energy: -88.2 kcal/mol

Reactant: C=C(F)C#CF.O=C1OC1(F)Cl
Product: FC1=C=C(F)[C@]2(OC1)O[C@]2(F)Cl
Reaction energy: -14.9 kcal/mol

Reactant: O=C=C1COCC=N1
Product: O=C1C2=NC1COC2
Reaction energy: 44.0 kcal/mol

Reactant: O=C=C1COCC=N1
Product: C=CN=C=C=O.C=O
Reaction energy: 50.9 kcal/mol

Reactant: O=C=C1COCC=N1
Product: O=CC1=NC=COC1
Reaction energy: -11.0 kcal/mol

Reactant: O=C=C1COCC=N1
Product: C=C(C=O)/N=C\C=O
Reaction energy: -0.1 kcal/mol

Reactant: C=N/C(F)=N/C=N/C(O)CC
Product: C=N/C(F)=N/C=N.CCC=O
Reaction energy: 13.1 kcal/mol

Reactant: C=N/C(F)=N/C=N/C(O)CC
Product: C=N/C(F)=N/C=N/C=C/C.O
Reaction energy: 12.3 kcal/mol

Reactant: C=N/C(F)=N/C=N/C(O)CC
Product: C=N/C(F)=N/C=N/C=O.CC
Reaction energy: 10.8 kcal/mol

Reactant: CC[C@H](C(=O)Br)[C@@H]1C=CO1
Product: CCC(/C=C/C=O)C(=O)Br
Reaction energy: -25.7 kcal/mol

Reactant: CC[C@H](C(=O)Br)[C@@H]1C=CO1
Product: CC[C@@H]1C(=O)[C@H](C=O)[C@H]1Br
Reaction energy: -16.1 kcal/mol

Reactant: CC[C@H](C(=O)Br)[C@@H]1C=CO1
Product: CC/C=C(/Br)OC1C=CO1
Reaction energy: 26.3 kcal/mol

Reactant: CC[C@H](C(=O)Br)[C@@H]1C=CO1
Product: C#C.CCC(C=O)C(=O)Br
Reaction energy: 19.2 kcal/mol